Computed reactions and their energies (electronic energies, gas phase; relative to the pair in contact; products in contact; ±2 kJ/mol)

From C=CCCCBr.[F-]

| product | reaction energy (kJ/mol) |
|---|---|
| C=CCCCF.[Br-] | -126 |
| C=CCC=C.F.[Br-] | -134 |
| C=C.C=CCF.[Br-] | -11 |
| C=CBr.C=CC.[F-] | +91 |